Calculated reactions, lowest barriers found (electronic energies, gas phase; products apart; closed-shell steps only)

{
 "reactant": "O=C(O)CC(=O)O/N=C\\[N+](=O)[O-]",
 "reactions_kcal_mol": [
  {
   "product": "O=N/C=[N+](/[O-])OC(=O)CC(=O)O",
   "barrier": 34.1,
   "reaction_energy": 20.7,
   "error": 2.2,
   "type": "[1,5] shift of a group"
  }
 ]
}

* * *

{
 "reactant": "CC(=O)O/N=C/CC(=O)O",
 "reactions_kcal_mol": [
  {
   "product": "C=CNOC(C)=O.O=C=O",
   "barrier": 31.4,
   "reaction_energy": 2.8,
   "error": 0.7,
   "type": "loss of carbon dioxide"
  },
  {
   "product": "CC(=O)O.N#CCC(=O)O",
   "barrier": 38.4,
   "reaction_energy": -31.8,
   "error": 0.7,
   "type": "loss of acetic acid"
  },
  {
   "product": "CC(=O)ON/C=C/C(=O)O",
   "barrier": 61.7,
   "reaction_energy": 3.5,
   "error": 0.7,
   "type": "[1,3] hydrogen shift"
  },
  {
   "product": "C=C(O)O/N=C/CC(=O)O",
   "barrier": 74.7,
   "reaction_energy": 22.8,
   "error": 0.7,
   "type": "[1,3] hydrogen shift"
  },
  {
   "product": "C/C=N/OC(C)=O.O=C=O",
   "barrier": 76.2,
   "reaction_energy": -7.2,
   "error": 0.7,
   "type": "loss of carbon dioxide"
  }
 ]
}

* * *

{
 "reactant": "CC(=O)O/N=C/CCO",
 "reactions_kcal_mol": [
  {
   "product": "CC(=O)O.N#CCCO",
   "barrier": 40.2,
   "reaction_energy": -33.3,
   "error": 0.6,
   "type": "loss of acetic acid"
  },
  {
   "product": "CC(=O)OCC/C=N/O",
   "barrier": 84.9,
   "reaction_energy": -3.7,
   "error": 0.7
  },
  {
   "product": "C/C=N/OC(C)=O.C=O",
   "barrier": 95.4,
   "reaction_energy": 20.4,
   "error": 0.6,
   "type": "loss of formaldehyde"
  }
 ]
}

* * *

{
 "reactant": "CP(C)/C=N\\OC(=O)CC1CCC1",
 "reactions_kcal_mol": [
  {
   "product": "C=C(CC)CC(=O)O/N=C\\P(C)C",
   "barrier": 81.2,
   "reaction_energy": -5.1,
   "error": 2.2
  }
 ]
}

* * *

{
 "reactant": "CC(=O)N/C=N/OC(=O)C[Si](C)(C)C",
 "reactions_kcal_mol": [
  {
   "product": "CC(=O)NC#N.C[Si](C)(C)CC(=O)O",
   "barrier": 55.9,
   "reaction_energy": -31.9,
   "error": 1.1
  },
  {
   "product": "C.C[Si](C)(C)CC(=O)O/N=C/N=C=O",
   "barrier": 81.6,
   "reaction_energy": 12.6,
   "error": 1.0,
   "type": "loss of methane"
  }
 ]
}

* * *

{
 "reactant": "O=C(O)/C=N/OC(=O)CC1CC1",
 "reactions_kcal_mol": [
  {
   "product": "C=NOC(=O)CC1CC1.O=C=O",
   "barrier": 75.0,
   "reaction_energy": -5.8,
   "error": 0.8,
   "type": "loss of carbon dioxide"
  }
 ]
}

* * *

{
 "reactant": "C/C=N/OC(C)=O",
 "reactions_kcal_mol": [
  {
   "product": "CC#N.CC(=O)O",
   "barrier": 35.6,
   "reaction_energy": -36.0,
   "error": 0.5,
   "type": "loss of acetic acid"
  },
  {
   "product": "C/C=[NH+]/[O-].C=C=O",
   "barrier": 54.0,
   "reaction_energy": 46.8,
   "error": 0.5,
   "type": "loss of ketene"
  },
  {
   "product": "C=C(O)O/N=C/C",
   "barrier": 73.1,
   "reaction_energy": 22.2,
   "error": 0.5,
   "type": "[1,3] hydrogen shift"
  },
  {
   "product": "C/C=N/O.C=C=O",
   "barrier": 74.5,
   "reaction_energy": 34.2,
   "error": 0.5,
   "type": "loss of ketene"
  }
 ]
}

* * *

{
 "reactant": "CN(C)/C=N/OC(=O)CS",
 "reactions_kcal_mol": [
  {
   "product": "CN(C)C#N.O=C(O)CS",
   "barrier": 42.7,
   "reaction_energy": -24.5,
   "error": 0.7
  }
 ]
}